Calculated reaction energies (electronic energies, gas phase; reactants and products apart; machine-learned potential, ±0.03 eV)

product, reaction energy (eV)

C=NC(=O)CN.ClN1NC2=NSN=C21
C=NC(=O)CNc1nsnc1NNCl	-2.96
C=NC(=O)CNc1nsnc1N=N.Cl	-3.11
C=N.C=NC=O.ClN1NC2=NSN=C21	1.25

N/C=C1/CSCC1=O
N=CC1=C(O)CSC1	0.28  ([1,5] hydrogen shift)
N=CC1CSCC1=O	0.41  ([1,3] hydrogen shift)
N=CC1CSC=C1O	0.78

C=CC1=COO1.F/N=C(/Cl)SCl
FN1CC=C2OO[C@H]2[C@@]1(Cl)SCl	-0.90  ([4+2] cycloaddition)

C=C/C(=C/O)C(=C)N(C)C
C=C/C(C=O)=C(/C)N(C)C	-0.07  ([1,5] hydrogen shift)